[R]COC(=O)OC: computed barriers for 6 substituents R (gas phase, no zero-point energy; closed-shell steps only; lowest routes found)

R = fluoro: COC(=O)OCF → OC1(OCF)CO1

barrier, kJ/mol
COC(=O)OC → COC1(O)CO1: 373 ± 1
COC(=O)OCN → NCOC1(O)CO1: 376 ± 2
COC(=O)OCC(C)(C)C → CC(C)(C)COC1(O)CO1: 373 ± 2
COC(=O)COC(=O)OC → COC(=O)COC1(O)CO1: 379 ± 2
COC(=O)OCF → OC1(OCF)CO1: 382 ± 2
COC(=O)OCCl → OC1(OCCl)CO1: 382 ± 2